[R]CCl with nitrone (addition): computed barriers for 7 substituents R (gas phase, electronic energies; relative to separate molecules; lowest routes found; from a machine-learned potential, ±0.6 kcal/mol)

R = chloro: C=[N+](C)[O-].ClCCl → CN(O)CC(Cl)Cl

barrier relative to R = H, reaction energy (kcal/mol)
- silyl  -5.1  -21.1
- chloro  -4.9  -21.6
- carboxymethyl  -1.0  -26.0
- methoxymethyl  -0.8  -21.1
- allyl  -0.3  -21.8
- H  0.0  -21.3
- aminomethyl  +0.1  -22.1
(R = H: 43.4 kcal/mol)